Addition, calculated (electronic energies, gas phase; relative to separate molecules; closed-shell steps only)

barrier, reaction energy in kcal/mol
CSc1cc(C)no1.C[C@H]1C[C@@H](N)N1 | CS[C@]1(N2[C@@H](C)C[C@H]2N)CC(C)=NO1 | 44.8 ± 1.0 | -7.1 ± 1.0
N#CCC1=CC(=O)C=CC1=O.S | N#CCC1=CC(=O)C=CC1(O)S | 37.6 ± 2.2 | -4.1 ± 0.8
BO.O=CC1=CC(=O)C=CC1=O | O=CC1=CC(=O)CC=C1OBO | 51.1 ± 1.0 | -50.4 ± 0.8
Br.N#CC1=CC(=O)C=CC1=O | N#CC1=C(O)C=CC(=O)C1Br | 36.7 ± 2.2 | -12.7 ± 0.8
Br.N#CC1=CC(=O)C=CC1=O | N#CC1=CC(=O)C(Br)CC1=O | 42.9 ± 0.8 | -13.5 ± 0.8
C#CC1=CC(=O)C=CC1=O.Cl | O=C1C=CC(=O)C(/C=C/Cl)=C1 | 49.2 ± 0.8 | -32.6 ± 0.8
Br.O=C1C=CC(=O)C(CCl)=C1 | O=C1C=C(CCl)C(=O)C(Br)C1 | 41.4 ± 0.8 | -13.9 ± 0.8
O=C1C=CC(=O)C(C2CC2)=C1.S | O=C1C=CC(O)(S)C=C1C1CC1 | 31.8 ± 2.2 | -3.5 ± 0.8
O=C1C=CC(=O)C(C(F)F)=C1.S | O=C1C=CC(=O)C(S)(C(F)F)C1 | 53.9 ± 0.9 | -16.0 ± 0.8
CBC.O=C1C=CC(=O)C(Cl)=C1 | CB(C)OC1=C(Cl)CC(=O)C=C1 | 45.7 ± 0.9 | -54.8 ± 0.8
N.O=C1C=CC(=O)C(Cl)=C1 | NC1C(=O)C=CC(O)=C1Cl | 57.0 ± 0.8 | -6.0 ± 0.7
CC(=O)NC1=CC(=O)C=CC1=O.Cl | CC(=O)NC1(Cl)CC(=O)C=CC1=O | 42.4 ± 0.9 | -1.6 ± 0.9
F.O=C1C=CC(=O)C(CF)=C1 | O=C1CC(F)C(=O)C=C1CF | 55.6 ± 0.8 | -4.9 ± 0.8
CC1=CC(=O)C=CC1=O.CS | CSC1(O)C=CC(=O)C=C1C | 34.0 ± 2.1 | -8.4 ± 0.8
O=C1C=CC(=O)C(C(F)(F)F)=C1.O=CO | O=COC1CC(=O)C=C(C(F)(F)F)C1=O | 37.5 ± 1.1 | -8.2 ± 1.1
C=CC=C.O=C1C=CC(=O)C(CO)=C1 | C=C[C@H](C)[C@@H]1C(=O)C=CC(=O)/C1=C/O | 31.0 ± 0.6 | -22.5 ± 0.6
CP(C)C1=CC(=O)C=CC1=O.Cl | CP(C)C1=CC(=O)C(Cl)CC1=O | 46.7 ± 0.8 | -12.3 ± 0.8
BrCNC1=CN1.C=C(CCl)SC | CS[C@](C)(CCl)[C@@H]1N=C1NCBr | 4.5 ± 0.9 | -65.3 ± 0.8
O=C1C=CC(=O)C(CF)=C1.S | O=C1C=CC(O)(S)C=C1CF | 32.0 ± 2.1 | -5.2 ± 0.8
N=C/C(N)=C/Cl.OC1(CBr)CO1 | N=C[C@](N)(CCl)O[C@@]1(CBr)CO1 | 40.8 ± 0.8 | -5.1 ± 0.8
C1OC2(CN2)P1.C=C1CPC1=C | CC1=C(C[C@H]2N[C@@]23OCP3)CP1 | 53.6 ± 0.8 | -30.8 ± 0.8
Br.N#CC1=CC(=O)C=CC1=O | N=C=C1C(=O)C=CC(=O)C1Br | 33.8 ± 0.9 | 4.5 ± 0.8
C#N.NC1=CC(=O)C=CC1=O | N=CC1C(=N)C(=O)C=CC1=O | 29.1 ± 0.8 | 4.3 ± 0.8
C=CC(O)(F)S.SC1=NCNC1 | OC(F)(S)CCN1CNCC1=S | 23.0 ± 0.8 | -35.6 ± 0.8
CNC=C=CBr.Cn1cc[nH]o[nH]1 | CN/C=C/[C@H](Br)[C@H]1C=NONN1C | 32.7 ± 0.9 | -41.9 ± 0.9